Calculated relative energies of isomers, kcal/mol (electronic energies, gas phase; best shapes found; machine-learned potential, ±0.4 kcal/mol)

| isomer | energy |
|---|---|
| CN(C)[CH-]C#N | 0.0 |
| [CH2-]N(C)CC#N | 23.1 |
| CN(C)C#C[NH-] | 27.3 |
| [CH2-][NH+](C)[CH-]C#N | 40.7 |